C#CCCCl with 10 partners: lowest computed barriers found (gas phase, no zero-point energy; relative to separate molecules; from a machine-learned potential, ±2 kJ/mol)

dimethylborane: C=C(CCCl)B(C)C, barrier 22 kJ/mol, ΔE -199 kJ/mol
hydroxyborane: C=C(BO)CCCl, barrier 67 kJ/mol, ΔE -206 kJ/mol
1,3-butadiene: ClCCC1=CCC=CC1, barrier 105 kJ/mol, ΔE -246 kJ/mol
1-methoxybutadiene: COC1C=CCC(CCCl)=C1, barrier 110 kJ/mol, ΔE -224 kJ/mol
pyrrole: ClCCC1=C[C@H]2C=C[C@@H]1N2, barrier 131 kJ/mol, ΔE -22 kJ/mol
hydrazine: [CH-]=C(CCCl)[NH2+]N, barrier 142 kJ/mol, ΔE +120 kJ/mol
hydrogen bromide: C=C(Br)CCCl, barrier 142 kJ/mol, ΔE -136 kJ/mol
acetic acid: CC(=O)O/C=C/CCCl, barrier 144 kJ/mol, ΔE -111 kJ/mol
ethanol: C=C(CCCl)OCC, barrier 195 kJ/mol, ΔE -149 kJ/mol
methanethiol: C=C(CCCl)SC, barrier 198 kJ/mol, ΔE -160 kJ/mol